Easiest reactions found, calculated (electronic energies, gas phase; reactants and products apart)

From CC(O)(Br)CO.O=C(F)N1C=N1
- CC(O)(Br)C=O.N=C/N=C(\O)F: ΔE = -59.0 ± 0.8 kcal/mol   Ea = 19.8 ± 0.8 kcal/mol

From CC(=N)/C(=C\P)C(C)=S
- CC(=S)/C(C=P)=C(\C)N: ΔE = -3.0 ± 0.6 kcal/mol   Ea = 18.9 ± 0.7 kcal/mol
- CC(=S)C1=C(C)NPC1: ΔE = -27.9 ± 0.6 kcal/mol   Ea = 38.4 ± 2.1 kcal/mol
- C.CC(=S)C(=C=N)C=P: ΔE = 22.1 ± 0.6 kcal/mol   Ea = 72.9 ± 0.6 kcal/mol

From C1=NC=NCC1.CCOCPN
- CCOCP(N)N1C=NCCC1: ΔE = -38.5 ± 0.8 kcal/mol   Ea = 36.2 ± 0.8 kcal/mol

From C/C(OC(C)(C)C)=[O+]/CC(F)(F)F
- C/C(OCC(C)C)=[O+]/CC(F)(F)F: ΔE = 5.1 ± 0.9 kcal/mol   Ea = 30.1 ± 0.9 kcal/mol